Calculated barriers (gas phase, no zero-point energy; relative to separate molecules; ±0.4 kcal/mol)

product, barrier (kcal/mol)

**CC(=O)CC1=CCC=C1**
CC(=O)CC1=CC=CC1	30.1  ([1,5] hydrogen shift)
CC1(O)CC12C=CC=C2	61.6
C[C@]12CC3=C[C@H](C[C@H]31)O2	68.3
O=C1CC2=CCCC2C1	74.3


**C=CC(=C)OC.C=CCc1ccco1**
C=CC[C@]12CC(OC)=CC[C@H]1C=CO2	31.8  ([4+2] cycloaddition)